Loss of hydrogen bromide, calculated (electronic energies, gas phase; closed-shell steps only)

barrier in kcal/mol
- CC1=COC(C)(Br)C1 → Br.Cc1coc(C)c1: 27.7 ± 0.6
- CC1=C(S)C(Br)N(C)CO1 → Br.C=C1OCN(C)C=C1S: 28.8 ± 0.7
- F[C@@](S)(Br)[C@@H]1CO1 → Br.FC(=S)C1CO1: 40.1 ± 0.5
- CO[C@@H]1C[C@@H]2N[C@@H]2[C@@]1(F)Br → Br.COC1=C(F)[C@H]2N[C@H]2C1: 49.2 ± 0.7
- S=C1OCCC1(Cl)Br → Br.S=C1OCC=C1Cl: 50.6 ± 2.1
- CC=C=C(Br)C#N → Br.C=CC#CC#N: 51.1 ± 0.6
- O=C1C[SiH2]CC1Br → Br.O=C1C=C[SiH2]C1: 52.4 ± 0.5
- C=NO[Si@@H](C)[C@H](C)Br → Br.C=C[SiH](C)ON=C: 58.1 ± 0.6
- C=C(O)C/C=C/Br → Br.C#CCC(=C)O: 73.3 ± 0.5
- C[SiH2]/C(C)=C(\C=C\Br)C(C)=S → Br.C#C/C(C(C)=S)=C(/C)[SiH2]C: 74.1 ± 0.8